[3,3] sigmatropic shift, calculated barrier and reaction energy (gas phase, no zero-point energy; closed-shell steps only)

(barrier, reaction energy; eV)
CO/C=C/CN(O)C(C)=N → C=CC(N/C(C)=N/O)OC: 1.63 ± 0.03, -0.25 ± 0.03
C#C/C(=C/C=C)CN=C=NC → C=CC=C=C=C/C(N=C)=N\C: 1.92 ± 0.03, +0.38 ± 0.03
CSC1(N=S)CC1=C=C(C)Cl → C=c1c(SC)ns/c1=C(/C)Cl: 0.51 ± 0.09, -3.43 ± 0.09
C=CC(C)(C)N=C=S → CC(C)=CCSC#N: 1.12 ± 0.02, +0.12 ± 0.02
C#CO/C(C=C)=C(\O)C(C)O → CC(O)C(O)=C=CCC=C=O: 1.21 ± 0.02, -1.03 ± 0.02
C=CN1CCCC(=O)C1 → C=C1CCC/N=C/CO1: 2.69 ± 0.03, +1.26 ± 0.03
C=C=C1SCCC1(O)C=C → O/C1=C\CCC#CSCC1: 1.53 ± 0.03, +0.28 ± 0.03
C=CC1(C)CC1=C=O → C=C1C(=O)CC=C1C: 1.49 ± 0.09, -1.94 ± 0.01
C=CC(Cl)(Br)CC(=N)O → C=C(O)NC/C=C(\Cl)Br: 2.33 ± 0.03, +0.76 ± 0.03
COC(=C=S)OC=O → COC#CSOC=O: 1.96 ± 0.02, +0.90 ± 0.02
C=CSCC(=C=O)CC → C=C(CC)C(=O)CC=S: 1.14 ± 0.03, -0.38 ± 0.03
CC(C=N)OC1=C(F)CC1 → C/C=C/NC1(F)CCC1=O: 1.49 ± 0.03, -0.91 ± 0.03